C=CCN=C=S with 6 partners: lowest computed barriers found (gas phase, no zero-point energy; relative to separate molecules; machine-learned potential)

| partner | products | barrier (kcal/mol) | reaction energy (kcal/mol) |
|---|---|---|---|
| acetic acid | C=CC/N=C(/S)OC(C)=O | 25 ± 1 | 7 ± 1 |
| pyridine | S=C=NC[C@H]1C[C@@H]2C=C[C@H]1N=C2 | 30 ± 1 | -7 ± 1 |
| methanethiol | C=CC/N=C(/S)SC | 31 ± 1 | -4 ± 1 |
| 1,3-butadiene | C=CCN1CC=CCC1=S | 33 ± 1 | -31 ± 1 |
| hydrogen cyanide | N=CC/C=C\N=C=S | 34 ± 1 | -13 ± 1 |
| methyl vinyl ether | COCCC/C=C\N=C=S | 35 ± 2 | -26 ± 1 |